C=[N+]=[N-] with 10 partners: lowest calculated barriers found (gas phase, electronic energies; relative to the pair in contact; products in contact; from a machine-learned potential)

methoxymethyl cation: C=O.C=[N+]=NC, barrier 0.48 ± 0.02 eV, ΔE -0.56 ± 0.02 eV
dihydrogen phosphate: COP(=O)([O-])O.N#N, barrier 1.55 ± 0.02 eV, ΔE -2.11 ± 0.03 eV
ammonium: C[N+]#N.N, barrier 0.04 ± 0.01 eV, ΔE -0.29 ± 0.01 eV
borohydride: B.C=N[NH-], barrier 0.79 ± 0.01 eV, ΔE 0.71 ± 0.01 eV
cyanide: C#N.[CH-]=[N+]=[N-], barrier 0.54 ± 0.02 eV, ΔE 0.52 ± 0.02 eV
nitrite: C=[N+]=NN([O-])[O-], barrier 0.84 ± 0.02 eV, ΔE 0.43 ± 0.02 eV
acetaldehyde enolate: C=CO.[CH-]=[N+]=[N-], barrier 0.26 ± 0.02 eV, ΔE 0.22 ± 0.02 eV
methaniminium: C=N.C[N+]#N, barrier 0.05 ± 0.02 eV, ΔE -0.27 ± 0.02 eV
methanethiolate: C=N[N-]SC, barrier 0.39 ± 0.02 eV, ΔE 0.19 ± 0.02 eV
cyanomethanide: CC#N.[CH-]=[N+]=[N-], barrier 0.20 ± 0.02 eV, ΔE -0.29 ± 0.02 eV